Calculated reactions, lowest barriers found (gas phase, no zero-point energy; products apart; ±0.7 kcal/mol)

Reactions of CCNC(OCC)=C(C)C

| product | barrier (kcal/mol) | reaction energy (kcal/mol) | kind |
|---|---|---|---|
| C=C.CCNC(=O)C(C)C | 38.2 | -9.0 | loss of ethylene |
| C=C.CCOC(=N)C(C)C | 53.4 | 6.7 | loss of ethylene |
| C=C.CCNC(O)=C(C)C | 69.4 | 17.0 | loss of ethylene |